[3,3] sigmatropic shift, calculated barrier and reaction energy (gas phase, no zero-point energy; closed-shell steps only)

(barrier, reaction energy; eV)
C[C@@H]1C(F)=NC[C@@]1(Br)C=S>>C=N[C@]1(F)SC=C(Br)[C@@H]1C  1.95 ± 0.03  0.23 ± 0.03
C#CC[Si](S)(C=C)CCO>>C=C=CC/C=[Si](\S)CCO  1.77 ± 0.03  1.33 ± 0.03
C=CP1C(=C)OPC1=C>>C=CP1C(=O)CCC1=P  2.70 ± 0.09  -0.08 ± 0.03
C=COC(=C=O)OC>>COC#COCC=O  2.19 ± 0.01  1.00 ± 0.02
C=C1[SiH2]CC(=O)CC1=O>>C=C1C[SiH2]C(=C=O)CO1  2.27 ± 0.03  0.86 ± 0.03
C=CCCC1=NC1>>C=CCN1CC1=C  1.84 ± 0.02  0.46 ± 0.02
C=COC=C=CO>>C#CC(O)CC=O  1.46 ± 0.01  -0.74 ± 0.01
N#CC(=S)C1(N)C=C1>>NC1=CC1N=C=C=S  2.34 ± 0.02  1.50 ± 0.09
C=C(C)CC(=O)C#N>>C=C(C)CN=C=C=O  2.23 ± 0.02  2.03 ± 0.02
C=C/C(=C(/C)Br)C(C)C#N>>CC=C=NCC=C=C(C)Br  2.81 ± 0.03  1.90 ± 0.03
C=CC(=C)C(CO)N=C>>C=C=CCC/N=C\CO  1.88 ± 0.03  0.65 ± 0.03
C=C1C=C(Cl)C[C@@H](C=O)[C@H]1C>>C=C(Cl)[C@@H]1OC=C[C@@H](C)C1=C  2.63 ± 0.03  1.01 ± 0.03